Lowest calculated barriers found (gas phase, electronic energies; relative to the pair in contact; products in contact; ±0.6 kcal/mol)

{
 "reactant": "C=[N+]([O-])[O-].CN=C=S",
 "reactions_kcal_mol": [
  {
   "product": "C=[N+]([O-])O/C([S-])=N\\C",
   "barrier": 16.2,
   "reaction_energy": 9.4,
   "type": "addition"
  },
  {
   "product": "C/N=C(/[S-])C[N+](=O)[O-]",
   "barrier": 18.0,
   "reaction_energy": -8.8,
   "type": "addition"
  },
  {
   "product": "O=[N+]([O-])C[S-].[C-]#[N+]C",
   "barrier": 32.1,
   "reaction_energy": 6.1,
   "type": "substitution at sulfur"
  }
 ]
}